Calculated relative energies of isomers, kcal/mol (gas phase, no zero-point energy; best shapes found)

CC/C=C\C(=N)OC < C/C=C\C(=N\C)OC < C=C/C=C(\NC)OC
0.0, 11.8 ± 0.6, 16.1 ± 0.6

---

C=C=C1CC(Br)CO1 < CC#C/C=C(/Br)CO < OC/C=C/C#CCBr < C=C=C=CC(Br)CO < BrC1CC#CCOC1
0.0, 4.2 ± 0.6, 8.7 ± 0.6, 14.8 ± 0.6, 23.7 ± 0.6

---

CCO/C=C1/OC[C@H](O)[C@@H]1C < CCO/C=C(/OC)C(C)C=O < CCO/C=C(\CC)OCC=O
0.0, 8.9 ± 0.5, 12.4 ± 0.5

---

N=C(F)/C=C/Br < N=C/C(F)=C/Br < FC1(Br)C=CN1 < F[C@]12N[C@H]1[C@H]2Br
0.0, 11.5 ± 0.4, 28.4 ± 0.4, 62.5 ± 0.4

---

C[C@]1(N)C(=O)C[C@H]1N < C/C(N)=C(/O)CC=N < C[C@]12N[C@@]1(O)C[C@H]2N < C=C([O-])C(C)(N)C=[NH2+] < C[C@]1(N)C([O-])=C[C@H]1[NH3+]
0.0, 0.5 ± 0.6, 21.9 ± 0.6, 26.5 ± 0.6, 30.5 ± 0.6

---

C=C=C1[SiH2]CO/C1=C/N < OC[SiH2]C1=C=CNC=C1 < C#C/C=C(\C=N)[SiH2]CO < C=C=C(C#CN)[SiH2]CO < C#CC(=C=CN)[SiH2]CO < C=C1C(C=N)=C1[SiH2]CO < C#C/C(=C\C=[NH2+])[SiH2]C[O-]
0.0, 3.5 ± 0.6, 7.6 ± 0.6, 25.3 ± 0.6, 26.0 ± 0.6, 27.1 ± 0.7, 49.3 ± 2.1